Loss of propene: 12 computed examples (gas phase, no zero-point energy; products apart; closed-shell steps only)

(reaction energy, barrier; kcal/mol)
- CC(C)N(C)C1CO1 → C=CC.CNC1CO1: 20 ± 1, 74 ± 1
- C/C=C/OCCC → C=CC.CCC=O: 8 ± 1, 50 ± 1
- C=CN(C)SCCC → C=CC.C=CN(C)S: 25 ± 1, 80 ± 2
- C=C(C)C(S)(CN)C(=C)Br → C=C(Br)C(=S)CN.C=CC: 21 ± 1, 75 ± 1
- C/C=C/OCCC → C/C=C/O.C=CC: 16 ± 1, 71 ± 1
- CC(C)C(C)C(=S)Br → C/C=C(\S)Br.C=CC: 31 ± 1, 50 ± 1
- C=C(F)C(C)(O)/C=C/C → C=C(F)C(C)=O.C=CC: 12 ± 1, 82 ± 1
- C=CCSCCCl → C=CC.S=CCCl: 24 ± 1, 42 ± 1
- C=CCC(C)(N)ON → C=CC.CC(=N)ON: 12 ± 1, 56 ± 1
- COC(=O)CCC(=O)C(C)C → C=CC.COC(=O)CCC=O: 32 ± 1, 88 ± 1
- C=CCC(=O)CCC(C)=O → C=CC.CC(=O)CC=C=O: 29 ± 1, 91 ± 1
- CC/C(C)=C/NC(C)C → C=CC.CCC(C)C=N: 20 ± 1, 58 ± 1